Computed reactions, easiest found (electronic energies, gas phase; reactants and products apart; closed-shell steps only; from a machine-learned potential, ±0.6 kcal/mol)

reaction, barrier, reaction energy (kcal/mol)
C=CC(Br)OC.ONC(S)CS>>CO[C@@H](Br)CCS[C@@H](CS)NO,47.6,-25.9
C=CC(Br)OC.ONC(S)CS>>CO[C@@H](Br)CCON[C@@H](S)CS,50.4,-17.3
C=CC(Br)OC.ONC(S)CS>>CO[C@@H](Br)CCS[C@H](CS)NO,53.3,-24.8
C=CC(Br)OC.ONC(S)CS>>CO[C@@H](Br)CCN(O)[C@H](S)CS,77.0,-24.4
C=C(O)C1(N)SCC1=N>>C=C(O)C(=N)C(=N)CS,32.7,-3.6
C=C(O)C1(N)SCC1=N>>C/C(O)=C(\N)SCC#N,44.1,-10.7
C=C(O)C1(N)SCC1=N>>C=C(O)[C-]([NH3+])SCC#N,49.5,27.7
C=C(O)C1(N)SCC1=N>>C=C([O-])C(=[NH2+])SCC=N,52.8,13.3
C=C(O)C1(N)SCC1=N>>CC(=O)C1(N)SCC1=N,61.5,-12.8
C=C(O)C1(N)SCC1=N>>C=C(O)C(N)=S.C=C=N,62.2,15.3
CC(=O)SC(=O)F>>CC(=O)OC(F)=S,24.5,11.9
CC(=O)SC(=O)F>>CC(=S)OC(=O)F,26.8,9.6
CC(=O)SC(=O)F>>CC(=O)F.O=C=S,33.3,-13.9
CC(=O)SC(=O)F>>C=C=O.OC(F)=S,41.1,36.3
CC(=O)SC(=O)F>>C=C(O)SC(=O)F,71.8,14.2